Loss of ethane, calculated (gas phase, electronic energies; products apart; closed-shell steps only; from a machine-learned potential)

(barrier, reaction energy; kcal/mol)
CCCC(O)=C(O)O>>C=C(O)C(=O)O.CC  64.1 ± 0.4  -8.4 ± 0.3
CCCCCCCN>>C=CCCCN.CC  94.2 ± 2.1  +22.6 ± 0.6
CCC(O)(CC)C(C)C(C)=O>>CC.CCC(=O)C(C)C(C)=O  84.8 ± 0.4  +7.8 ± 0.4
CC[SiH](O)C#CCN>>CC.NCC#C[SiH]=O  69.5 ± 0.6  +42.9 ± 0.6
CCC(=N)C(S)=C(C)C>>CC.CC(C)=C(S)C#N  101.4 ± 0.6  +5.8 ± 0.6
CCC1N[SiH2]CS1>>C1=N[SiH2]CS1.CC  95.9 ± 0.5  +13.7 ± 0.5
CC#CC#CCC(=O)CC>>CC.CC#CC#CC=C=O  86.2 ± 0.4  +26.6 ± 0.4
CCC(=N)C(C)=S>>CC.CC(=S)C#N  101.8 ± 0.5  +11.9 ± 0.5
CCC(=O)/C(O)=C\N>>CC.N=CC(O)=C=O  94.8 ± 0.6  +35.1 ± 0.6
CCC(O)([SiH3])C=O>>CC.O=CC(=O)[SiH3]  95.0 ± 0.5  +21.0 ± 0.5